Calculated reactions, lowest barriers found (gas phase, electronic energies; products apart; closed-shell steps only; machine-learned potential)

From N=Cc1conc1S
* N=Cc1co[nH]c1=S, barrier 1.85 ± 0.02 eV   reaction energy 0.41 ± 0.02 eV  ([1,3] hydrogen shift)
* [NH2+]=Cc1conc1[S-], barrier 1.89 ± 0.02 eV   reaction energy 0.29 ± 0.02 eV  ([1,5] hydrogen shift)
* N=CC1(C=O)N=C1S, barrier 2.32 ± 0.09 eV   reaction energy 0.69 ± 0.03 eV  ([1,3] shift of a group)
* C#N.Sc1ccon1, barrier 4.57 ± 0.03 eV   reaction energy 0.59 ± 0.02 eV  (loss of hydrogen cyanide)

From C[C@H]1OC[C@@](N)(SN)[C@@H]1C
* C=C[C@@H](C)[C@@](N)(CO)SN, barrier 3.05 ± 0.03 eV   reaction energy 0.57 ± 0.03 eV
* C[C@H]1OC=C(SN)[C@@H]1C.N, barrier 3.30 ± 0.03 eV   reaction energy 0.60 ± 0.03 eV  (loss of ammonia)
* C/C=C(\C)C(N)(CO)SN, barrier 3.62 ± 0.03 eV   reaction energy 0.52 ± 0.03 eV
* CO[C@H](C)[C@@H](C)C(=N)SN, barrier 4.22 ± 0.03 eV   reaction energy 0.43 ± 0.03 eV
* CCC(C)OCC(=N)SN, barrier 4.42 ± 0.03 eV   reaction energy 0.46 ± 0.03 eV